Isomers by computed energy, kcal/mol (gas phase, electronic energies; best shapes found; ±0.6 kcal/mol)

| isomer | energy |
|---|---|
| [SiH2]=C1C=CC2=C(Cl)SC12 | 0 |
| ClC1=C=CC2[SiH2]C2=CS1 | 13 |
| [SiH2]=C1C=C=C(Cl)SC=C1 | 14 |
| S=C[C@]12[SiH2][C@H]1[C@@H]2C#CCl | 30 |
| ClC1=C=C[C@H]2[SiH2][C@@H]2[C]S1 | 66 |

| isomer | energy |
|---|---|
| CSCN1[SiH2]CC(Br)S1 | 0 |
| CS/C=N\[SiH2]CC(S)Br | 2 |
| CS/C=N/SC([SiH3])CBr | 24 |
| CS/C=N/SC(Br)C[SiH3] | 25 |

| isomer | energy |
|---|---|
| C/C=C(\CC)C1=COC1 | 0 |
| C=CC(CC)=C1COC1 | 1 |
| CCC1=CCC12COC2 | 9 |
| CCC1(C2=COC2)CC1 | 11 |

| isomer | energy |
|---|---|
| C=NC(C)(C)OC | 0 |
| C/N=C(\C)COC | 4 |
| C=NCC(C)OC | 6 |
| C=C(CNC)OC | 8 |
| COC1(C)CN1C | 18 |

| isomer | energy |
|---|---|
| C#CC(=N)CC | 0 |
| C#C/C(N)=C\C | 2 |
| C=C=C(N)C=C | 3 |
| C#C/C([NH3+])=[C-]\C | 67 |

| isomer | energy |
|---|---|
| NC(=O)C1=CCC1=O | 0 |
| C=CC(=C=O)C(=N)O | 11 |
| N=C(O)C1=CCC1=O | 12 |
| N/C(O)=C1/C=CC1=O | 24 |
| N=C(O)C1=C(O)C=C1 | 53 |